Isomers by computed energy, kJ/mol (electronic energies, gas phase; best shapes found; from a machine-learned potential, ±3 kJ/mol)

CC1(O)CC(=N)[Si](C)(C)O1 < C[Si](C)(C)C(=N)CC(=O)O < C[Si](C)(C)C1=NC(O)(O)C1
0, 60, 177

CC(C)(C)C1CCP(S)O1 < CC(C)(C)C1(O)CCPS1 < CC(C)(C)C(=O)CCPS
0, 69, 86